Calculated relative energies of isomers, kcal/mol (gas phase, electronic energies; best shapes found; ±0.6 kcal/mol)

CC(C)C(=O)/C=C\CC#N  0.0
C=C/C=C(\OC#N)C(C)C  27.3
C/C=C\[C@@]1(OC#N)C[C@H]1C  37.6

---

C=C(C)/C(=C/O)SN  0.0
C=C(C)C(C=O)SN  0.9
C=C1COCC1SN  5.3
C=C(C)[C@@H]1SN[C@H]1O  10.1
C=C1C[C@@H](O)[C@@H]1SN  14.2
C=C1C[C@@H](O)[C@H]1SN  14.6

---

CONCC(Br)/C=C\PO  0.0
CONCC(Br)C/C=[PH+]/[O-]  4.3
CONC[C@@H](Br)C[C@H]1OP1  11.6

---

C/C=N/CCC=O  0.0
O=CCCN1CC1  20.6
C=CN1CCCO1  39.4